Isomers by computed energy, kcal/mol (gas phase, electronic energies; best shapes found; from a machine-learned potential)

CC(F)C(=O)/C=C\N=O  0.0
CC(F)C1=C/C(=N\O)O1  8.2 ± 0.6
C[C@@H](F)C1=C[C@@H](N=O)O1  24.4 ± 0.6
C[C@@H](F)[C@]1(N=O)C=CO1  25.6 ± 0.6
C/C(F)=C1/O[C@H]2[C@@H]1N2O  34.7 ± 0.6

---

O=C(S)NC(Cl)N1C=NCC1  0.0
OC(=S)NC(Cl)N1C=NCC1  1.2 ± 0.8
C/C=N\C=N\C(Cl)NC(=O)S  10.6 ± 0.8
O/C(S)=N/C(Cl)N1C=NCC1  11.1 ± 0.8
[O-]/C(S)=N\C(Cl)[NH+]1C=NCC1  26.7 ± 0.8

---

O=C1CC(=S)N=C1Cl  0.0
OC1=CC(=S)N=C1Cl  5.0 ± 0.6
O=C1C=C(S)N=C1Cl  5.2 ± 0.6
O=C1C(Cl)=N[C@@H]2S[C@H]12  6.1 ± 0.6
O=C=CC(=S)/N=C/Cl  12.2 ± 0.6
N=C(Cl)C(=O)C=C=S  13.6 ± 0.6
O=C=C(Cl)/N=C1\CS1  39.8 ± 0.6
O=C1CC2=NC1(Cl)S2  73.2 ± 0.6

---

C[C@@H]1S[C@@](C)(S)C1(C)C  0.0
CC(C)[C@@]1(C)S[C@@]1(C)S  1.1 ± 0.6
C=C(S)C(C)(S)C(C)C  6.2 ± 0.6
C=C(C(C)C)C(C)(S)S  8.6 ± 0.6

---

CCC(C(C)=O)C(=O)O  0.0
C=C(O)CCCC(=O)O  8.4 ± 0.4
C[C@@]1(O)CC[C@@H]1C(=O)O  11.3 ± 0.4
CC(=O)CCC=C(O)O  19.9 ± 0.4
C=C(O)CCC=C(O)O  36.3 ± 0.4
C[C@@]12CC[C@@H]1C(O)(O)O2  37.7 ± 0.4
CC1(O)CCC1=C(O)O  38.4 ± 0.4

---

O=C=C1C=NN1  0.0
O=C=C1C=[NH+][N-]1  18.3 ± 0.4
[CH]NN=C=C=O  47.6 ± 0.4